Lowest calculated barriers found (gas phase, no zero-point energy; relative to separate molecules; products apart, ions in contact; closed-shell steps only; from a machine-learned potential)

# COC(O)SC.S=C1CCN1

| product | reaction energy (kJ/mol) | barrier (kJ/mol) | kind |
|---|---|---|---|
| CCNC(=S)OC(OC)SC | -113 ± 3 | 286 ± 4 |  |

* * *

# BrN1[C@H]2O[C@H]21

| product | reaction energy (kJ/mol) | barrier (kJ/mol) | kind |
|---|---|---|---|
| O=C/C=N/Br | -296 ± 1 | 39 ± 1 |  |

* * *

# NCC(S)OC(=S)Br

| product | reaction energy (kJ/mol) | barrier (kJ/mol) | kind |
|---|---|---|---|
| NCC=S.O=C(S)Br | 34 ± 2 | 94 ± 2 |  |
| NCC(S)Br.O=C=S | -94 ± 2 | 111 ± 2 |  |
| NC[C@H]1O[C@](S)(Br)S1 | 45 ± 2 | 220 ± 2 |  |
| NCC=O.S=C(S)Br | 56 ± 2 | 220 ± 2 |  |

* * *

# S=CCBr

| product | reaction energy (kJ/mol) | barrier (kJ/mol) | kind |
|---|---|---|---|
| BrC1CS1 | 2 ± 1 | 187 ± 1 |  |
| C=CSBr | -1 ± 1 | 207 ± 9 | [1,3] shift of a group |
| S/C=C/Br | 9 ± 1 | 236 ± 1 |  |

* * *

# C#CCCC(=S)C#CC

| product | reaction energy (kJ/mol) | barrier (kJ/mol) | kind |
|---|---|---|---|
| CC#CC1=CCC=CS1 | -136 ± 3 | 266 ± 3 |  |
| C#CCC1C(=S)/C1=C\C | 58 ± 3 | 342 ± 9 |  |

* * *

# CC(=S)C#N

| product | reaction energy (kJ/mol) | barrier (kJ/mol) | kind |
|---|---|---|---|
| [C-]#[N+]C(C)=S | 80 ± 1 | 230 ± 2 | [1,2] shift of a group |
| C=C(S)C#N | 9 ± 2 | 255 ± 2 | [1,3] hydrogen shift |
| C=C([S-])C#[NH+] | 303 ± 8 | 374 ± 8 | [1,4] hydrogen shift |

* * *

# N=C(CBr)[C@H](O)N[C@@H](O)C[SiH3]

| product | reaction energy (kJ/mol) | barrier (kJ/mol) | kind |
|---|---|---|---|
| N=C(CBr)C(N)O.O=CC[SiH3] | 62 ± 3 | 188 ± 3 |  |
| C=C(N)C(O)/[NH+]=C(\O)C[SiH3].[Br-] | -47 ± 3 | 192 ± 3 | loss of bromide |
| N[C@@]1(CBr)O[C@@H](C[SiH3])N[C@H]1O | -23 ± 3 | 196 ± 3 |  |
| N=C(C=O)CBr.NC(O)C[SiH3] | 77 ± 3 | 219 ± 3 |  |
| N=C(/C=N/C(O)C[SiH3])CBr.O | 60 ± 3 | 245 ± 3 | loss of water |
| N=C(CBr)C(O)/N=C\C[SiH3].O | 67 ± 3 | 246 ± 3 | loss of water |
| N=C(CBr)C(O)N/C=C/[SiH3].O | 65 ± 3 | 261 ± 3 | loss of water |
| N=C(CBr)C(O)/N=C/C[SiH3].O | 49 ± 3 | 279 ± 3 | loss of water |

* * *

# O[C@]12OCC=C[C@H]1S2

| product | reaction energy (kJ/mol) | barrier (kJ/mol) | kind |
|---|---|---|---|
| O=C1OCC=CC1S | -83 ± 2 | 48 ± 2 |  |
| C=C[C@H]1S[C@H]1C(=O)O | -75 ± 2 | 131 ± 3 |  |
| OC1(S)C=CC=CO1 | -26 ± 2 | 140 ± 2 |  |
| OC1=C(S)C=CCO1 | -36 ± 2 | 166 ± 2 |  |
| OC1OCC=CC1=S | -24 ± 2 | 182 ± 3 |  |
| O=C1SC1/C=C\CO | 29 ± 2 | 190 ± 2 |  |
| OC(=S)/C=C\C1CO1 | 47 ± 2 | 234 ± 2 |  |

* * *

# NN/C=N/[C@H]1C[C@]1(F)Cl

| product | reaction energy (kJ/mol) | barrier (kJ/mol) | kind |
|---|---|---|---|
| NN[C@H]1C[C@](F)(Cl)C=N1 | -96 ± 3 | 168 ± 3 | [1,3] shift of a group |
| NN[C@H]1N=CC[C@]1(F)Cl | -93 ± 3 | 200 ± 9 | [1,3] shift of a group |
| N/N=C/N[C@H]1C[C@]1(F)Cl | 7 ± 3 | 212 ± 3 | [1,3] hydrogen shift |
| NNC/N=C\C=C(/F)Cl | 18 ± 3 | 243 ± 3 |  |

* * *

# C=C(C)C(=O)C(C=N)OC

| product | reaction energy (kJ/mol) | barrier (kJ/mol) | kind |
|---|---|---|---|
| C=C1C[C@H](N)[C@H](OC)C1=O | -57 ± 3 | 225 ± 3 |  |
| COC1C=NC(C)(C)C1=O | -64 ± 3 | 337 ± 3 |  |

* * *

# CCCOC(=O)CN

| product | reaction energy (kJ/mol) | barrier (kJ/mol) | kind |
|---|---|---|---|
| C=CC.NCC(=O)O | 65 ± 2 | 232 ± 2 | loss of propene |
| CCCO.NC=C=O | 195 ± 2 | 331 ± 2 |  |
| NCC1(O)CCCO1 | 18 ± 2 | 360 ± 2 |  |
| NCC(=O)CCCO | 47 ± 2 | 382 ± 2 |  |
| CCC=O.NC[C]O | 322 ± 2 | 450 ± 2 |  |

* * *

# CC[C@]1(COC)ON[C@H]1O

| product | reaction energy (kJ/mol) | barrier (kJ/mol) | kind |
|---|---|---|---|
| CCC(C=O)(COC)ON | -22 ± 3 | 193 ± 3 |  |